Computed barriers and reaction energies (gas phase, no zero-point energy; relative to separate molecules; ±0.4 kcal/mol)

C1[CH2:1][O:2]1.C[NH:3]C → C[N:3](C)[CH2:1]C[OH:2] (two become one): broken C1–O2, N3–H4; formed C1–N3, O2–H4; ΔE -35.8 kcal/mol; barrier 45.8 kcal/mol